Computed barriers for different R in [R]C=CN(C)C with hydroxide (hydrogen transfer between molecules) (gas phase, electronic energies; relative to the pair in contact; products in contact; lowest routes found; ±0.6 kcal/mol)

R = propynyl: CC#C/C=C/N(C)C.[OH-] → O.[CH2-]N(C)/C=C/C#CC

| R | barrier (kcal/mol) | reaction energy (kcal/mol) |
|---|---|---|
| ethynyl | 7 | 5 |
| methoxycarbonyl | 14 | 6 |
| propynyl | 12 | 8 |
| chloromethyl | 11 | 10 |
| cyanomethyl | 18 | 17 |